[R]CN=C=N with chloride (substitution at carbon): computed barriers against R (electronic energies, gas phase; relative to the pair in contact; products in contact; lowest routes found; from a machine-learned potential)

R = carbamoyl: N=C=NCC(N)=O.[Cl-] → N#C[NH-].NC(=O)CCl

| R | barrier (kcal/mol) | reaction energy (kcal/mol) |
|---|---|---|
| amino | 26.5 ± 0.5 | +11.1 ± 0.4 |
| 4-cyanophenyl | 30.4 ± 0.9 | +16.1 ± 0.9 |
| 4-chlorophenyl | 32.6 ± 0.8 | +16.8 ± 0.8 |
| methoxycarbonyl | 33.3 ± 0.6 | +20.8 ± 0.6 |
| oxiranyl | 36.4 ± 0.6 | +13.8 ± 0.6 |
| dimethylphosphino | 36.7 ± 0.6 | +19.2 ± 0.6 |
| fluoromethyl | 39.5 ± 0.5 | +19.2 ± 0.5 |
| carbamoyl | 43.7 ± 0.6 | +19.5 ± 0.6 |
| trifluoromethoxy | 44.3 ± 0.7 | +26.0 ± 0.7 |